Easiest reactions found, calculated (gas phase, electronic energies; products apart; closed-shell steps only)

C=CC(C)(C(=C)O)C(=S)CC
* C=C[C@]1(C)C(=O)C[C@@]1(S)CC, ΔE = -6.4 ± 0.8 kcal/mol, barrier 36.9 ± 0.8 kcal/mol
* C/C=C(\C)C(=S)CC.C=C=O, ΔE = 8.7 ± 0.8 kcal/mol, barrier 42.8 ± 0.8 kcal/mol
* CCC(=S)[C@]1(C)C(=O)C[C@H]1C, ΔE = -14.1 ± 0.8 kcal/mol, barrier 49.9 ± 0.8 kcal/mol
* CCC(=S)[C@]1(C)[C@@H]2CC[C@@]21O, ΔE = 12.3 ± 0.8 kcal/mol, barrier 55.7 ± 0.8 kcal/mol
* CCC(=S)C1(C)CCCC1=O, ΔE = -31.2 ± 0.8 kcal/mol, barrier 63.1 ± 2.1 kcal/mol
* C#C.C=C(O)/C(C)=C(\S)CC, ΔE = 38.9 ± 0.8 kcal/mol, barrier 67.3 ± 0.8 kcal/mol
* C#CO.C/C=C(/C)C(=S)CC, ΔE = 45.0 ± 0.8 kcal/mol, barrier 84.4 ± 0.8 kcal/mol


FC1=NOCC1Cl
* Cl.Fc1ccon1, ΔE = -5.7 ± 0.5 kcal/mol, barrier 50.1 ± 0.5 kcal/mol
* FC1=NOC(Cl)C1, ΔE = -5.4 ± 0.5 kcal/mol, barrier 64.6 ± 0.6 kcal/mol
* O=N/C(F)=C\CCl, ΔE = 21.6 ± 0.5 kcal/mol, barrier 67.7 ± 0.5 kcal/mol
* C/C(Cl)=C(/F)N=O, ΔE = 18.7 ± 0.5 kcal/mol, barrier 81.3 ± 0.5 kcal/mol
* C=C(Cl)C(F)N=O, ΔE = 24.1 ± 0.5 kcal/mol, barrier 91.0 ± 0.5 kcal/mol


C[SiH2][C@H](C)[C@H](Br)[C@@H](C)S
* C/C=C\C(C)S.C[SiH2]Br, ΔE = -6.0 ± 0.7 kcal/mol, barrier 46.7 ± 0.6 kcal/mol
* C[SiH2][C@@H]([C@@H](C)S)[C@H](C)Br, ΔE = -0.7 ± 0.6 kcal/mol, barrier 47.6 ± 0.7 kcal/mol
* Br.C[SiH2]C(C)/C=C(/C)S, ΔE = 15.3 ± 0.7 kcal/mol, barrier 48.5 ± 0.7 kcal/mol
* C=C[C@@H](Br)[C@@H](C)[SiH2]C.S, ΔE = 21.2 ± 0.6 kcal/mol, barrier 70.4 ± 0.6 kcal/mol
* C=[SiH2].CC[C@H](Br)[C@@H](C)S, ΔE = 49.5 ± 0.6 kcal/mol, barrier 95.3 ± 0.6 kcal/mol


CC(=O)ON1C=CCOP1C
* CC(=O)OP1(C)=NC=CCO1, ΔE = -55.5 ± 0.8 kcal/mol, barrier 31.5 ± 2.1 kcal/mol
* CC(=O)OC1C=NP(C)OC1, ΔE = -37.5 ± 0.8 kcal/mol, barrier 31.9 ± 0.8 kcal/mol
* CC(=O)O.CP1N=C=CCO1, ΔE = 2.3 ± 0.8 kcal/mol, barrier 52.7 ± 0.8 kcal/mol


CC/C=C(\CO)C(C)O
* CCC[C@]1([C@H](C)O)CO1, ΔE = 6.7 ± 0.4 kcal/mol, barrier 65.4 ± 0.4 kcal/mol
* CCC[C@]1(CO)O[C@H]1C, ΔE = 7.8 ± 0.4 kcal/mol, barrier 67.1 ± 0.4 kcal/mol
* C=C(/C=C\C)C(C)O.O, ΔE = 11.2 ± 0.4 kcal/mol, barrier 67.3 ± 0.4 kcal/mol
* CCC[C@]1(CO)O[C@@H]1C, ΔE = 7.0 ± 0.4 kcal/mol, barrier 68.5 ± 0.4 kcal/mol
* CC/C=C\CO.CC=O, ΔE = 16.9 ± 0.4 kcal/mol, barrier 88.4 ± 0.4 kcal/mol
* C=O.CC/C=C/C(C)O, ΔE = 20.6 ± 0.4 kcal/mol, barrier 90.6 ± 0.4 kcal/mol


C=C/C(C)=C(/F)C=C(O)O
* C=CC(C)/C(F)=C\C(=O)O, ΔE = -14.9 ± 0.7 kcal/mol, barrier 23.8 ± 0.7 kcal/mol
* CC1=C(F)C(C(=O)O)CC1, ΔE = -31.4 ± 0.7 kcal/mol, barrier 48.5 ± 0.7 kcal/mol
* C=C/C(C)=C(/F)C=C=O.O, ΔE = 16.6 ± 0.7 kcal/mol, barrier 51.4 ± 0.7 kcal/mol
* CC1=CCC(O)(O)C=C1F, ΔE = -13.3 ± 0.7 kcal/mol, barrier 58.1 ± 2.1 kcal/mol
* C[C@]12C[C@H]1C(O)(O)C=C2F, ΔE = 1.1 ± 0.7 kcal/mol, barrier 62.4 ± 2.1 kcal/mol